Lowest calculated barriers found (electronic energies, gas phase; reactants and products apart; closed-shell steps only)

Reactions of CNPN

| product | barrier (eV) | reaction energy (eV) |
|---|---|---|
| CN=P.N | 2.22 ± 0.01 | 1.55 ± 0.01 |
| CN.N=P | 2.26 ± 0.01 | 1.76 ± 0.01 |
| C[NH2+][P-]N | 2.63 ± 0.01 | 1.44 ± 0.01 |
| C/N=P\N.[H][H] | 3.19 ± 0.01 | 1.11 ± 0.01 |

* * *

Reactions of C#CC1=CNC(SC)=CN1C

| product | barrier (eV) | reaction energy (eV) |
|---|---|---|
| C#CC1=CN=C(SC)[CH-][NH+]1C | 2.02 ± 0.03 | 0.90 ± 0.03 |
| C#C/C(=C\[NH-])N(C)C=C=[S+]C | 3.03 ± 0.09 | 2.38 ± 0.03 |
| C#C/C(C=N)=N\C.C#CSC | 3.36 ± 0.03 | 2.03 ± 0.03 |
| C#C[C-]1CNC(SC)=C[N+]1=C | 3.40 ± 0.03 | 1.07 ± 0.03 |
| CS[C@@]12N[C@@H]3C4=C3N(C)[C@@H]1[C@H]42 | 3.50 ± 0.03 | 2.40 ± 0.03 |

* * *

Reactions of O=NC1=CC(O)CO1

| product | barrier (eV) | reaction energy (eV) |
|---|---|---|
| O[C@@H]1COC2=NO[C@@H]21 | 1.93 ± 0.02 | 0.68 ± 0.03 |
| O=NC(=O)[C@@H]1C[C@@H]1O | 2.46 ± 0.02 | 0.24 ± 0.09 |
| C/C(O)=C\C(=O)N=O | 2.73 ± 0.02 | -0.49 ± 0.09 |
| O/N=C1/OC[C@@H]2O[C@H]12 | 2.75 ± 0.03 | -0.17 ± 0.02 |
| O/N=C1/C=C(O)CO1 | 3.13 ± 0.02 | -1.16 ± 0.03 |
| O=N[C@@H]1OC[C@H]2O[C@@H]12 | 3.43 ± 0.02 | 0.59 ± 0.02 |
| CO/C(=C\C=O)N=O | 4.04 ± 0.02 | 0.45 ± 0.02 |

* * *

Reactions of CCC(=O)CSCP

| product | barrier (eV) | reaction energy (eV) |
|---|---|---|
| C=C(O)CC.PC=S | 2.03 ± 0.02 | 1.46 ± 0.02 |
| C=P.CCC(=O)CS | 2.63 ± 0.02 | 1.08 ± 0.02 |
| CCC1CSCPO1 | 2.76 ± 0.02 | -0.69 ± 0.02 |
| CC/C(O)=C\SCP | 2.91 ± 0.02 | 0.48 ± 0.02 |

* * *

Reactions of C=C(NC)[C@@]1(NC)C[C@@H]1C

| product | barrier (eV) | reaction energy (eV) |
|---|---|---|
| C=C(NC)/C(=N\C)C(C)C | 2.62 ± 0.03 | -0.53 ± 0.03 |

* * *

Reactions of S=C1CCOC1

| product | barrier (eV) | reaction energy (eV) |
|---|---|---|
| C1C[C@@H]2S[C@@H]2O1 | 1.95 ± 0.02 | -0.09 ± 0.02 |
| SC1=CCOC1 | 2.43 ± 0.02 | 0.15 ± 0.02 |
| [S-]C1=CC[OH+]C1 | 2.86 ± 0.02 | 2.29 ± 0.02 |
| C=C1CS1.C=O | 3.00 ± 0.02 | 1.62 ± 0.02 |
| C=C(S)CC=O | 3.31 ± 0.09 | 0.04 ± 0.02 |
| CCC(=S)C=O | 3.77 ± 0.09 | -0.13 ± 0.02 |

* * *

Reactions of C[C@@H](F)[C@@H](N)O

| product | barrier (eV) | reaction energy (eV) |
|---|---|---|
| CC(F)C=O.N | 1.83 ± 0.02 | 0.64 ± 0.02 |
| CC(N)C=O.F | 2.32 ± 0.02 | 0.49 ± 0.02 |
| CC(F)C=N.O | 2.56 ± 0.02 | 0.70 ± 0.02 |
| C=CC(N)O.F | 2.58 ± 0.02 | 0.82 ± 0.02 |
| C/C(F)=C\N.O | 2.98 ± 0.02 | 0.83 ± 0.02 |
| C/C=C(\N)O.F | 2.98 ± 0.02 | 0.54 ± 0.02 |
| CC(F)C(N)=O.[H][H] | 3.62 ± 0.02 | 0.41 ± 0.02 |

* * *

Reactions of F[C@@]12C[C@@]1(F)N2.S=C=C1NN1

| product | barrier (eV) | reaction energy (eV) |
|---|---|---|
| F[C@@]12C[C@@]1(F)N2C1([C]S)NN1 | 1.19 ± 0.03 | 0.06 ± 0.04 |